Calculated reaction energies (electronic energies, gas phase; reactants and products apart; closed-shell steps only)

Start: C=NC1=NP(C=S)CC1

| product | reaction energy (eV) | kind |
|---|---|---|
| C1N=C2CCP3C(S1)N23 | 0.20 ± 0.03 |  |
| S=CP1CCC2=NCN21 | 0.71 ± 0.03 | ring closure (ring of 4) |
| C=NC1=CCP(C[S-])#[N+]1 | 1.77 ± 0.09 | [1,4] hydrogen shift |
| S=CC/N=C1/CCP=N1 | 0.17 ± 0.03 | [1,5] shift of a group |
| C/N=C1/CCP(=C=S)=N1 | 1.45 ± 0.03 | [1,6] hydrogen shift |


Start: O=CC1COCO1

| product | reaction energy (eV) | kind |
|---|---|---|
| O=COC/C=C\O | -0.52 ± 0.01 |  |
| O/C=C1\COCO1 | 0.36 ± 0.01 | [1,3] hydrogen shift |
| C=C(C=O)OCO | 0.09 ± 0.01 |  |
| COCC(=O)C=O | 0.23 ± 0.01 |  |
| O=C=CCOCO | 0.26 ± 0.01 |  |
| O=C/C=C\OCO | 0.01 ± 0.01 |  |


Start: CCSC(C)(C)CO

| product | reaction energy (eV) | kind |
|---|---|---|
| CC(C)=CO.CCS | 0.91 ± 0.02 |  |
| C=C.CC(C)(S)CO | 1.14 ± 0.02 | loss of ethylene |
| C=O.CCSC(C)C | 0.96 ± 0.02 | loss of formaldehyde |
| CC1(C)CCCS1.O | -0.27 ± 0.02 | loss of water |


Start: C1=CC1.C=[N+]=[N-]

| product | reaction energy (eV) | kind |
|---|---|---|
| C1N=N[C@H]2C[C@@H]12 | -2.76 ± 0.02 | [3+2] cycloaddition |
| C=[N+]([NH-])C1C=C1 | -0.07 ± 0.02 | addition |